Substituent effects on [R]C=CC(=O)OC with formic acid (addition), computed (gas phase, no zero-point energy; relative to separate molecules; lowest routes found; machine-learned potential)

R = carbamoyl: COC(=O)/C=C/C(N)=O.O=CO → COC(O)(/C=C/C(N)=O)OC=O

| R | barrier (eV) | reaction energy (eV) |
|---|---|---|
| tert-butyl | 0.67 ± 0.02 | 0.34 ± 0.02 |
| trifluoromethoxy | 0.81 ± 0.04 | 0.34 ± 0.04 |
| formyl | 0.63 ± 0.02 | 0.27 ± 0.02 |
| aminomethyl | 0.62 ± 0.03 | 0.34 ± 0.03 |
| phenoxy | 0.62 ± 0.03 | 0.36 ± 0.03 |
| carbamoyl | 0.75 ± 0.04 | 0.39 ± 0.04 |